Isomers by computed energy, kJ/mol (gas phase, no zero-point energy; best shapes found)

| isomer | energy |
|---|---|
| CC[NH+]([O-])CCC#N | 0 |
| CCN(O)CC=C=N | 49 ± 2 |
| CC[N+](=O)C/C=C/[NH-] | 138 ± 9 |
| CCN([O-])CCC#[NH+] | 184 ± 9 |

---

| isomer | energy |
|---|---|
| C=CN(C(C)=O)C(C)C | 0 |
| C/C=N/C(C)CC(C)=O | 10 ± 3 |
| C/C=N\C(C)CC(C)=O | 22 ± 3 |
| C=CCC(C)(O)/N=C/C | 55 ± 3 |
| C/C=N\C(C)/C=C(\C)O | 78 ± 3 |
| C=CNC(C)CC(=C)O | 83 ± 3 |
| C=CN1[C@@H](C)C[C@]1(C)O | 86 ± 3 |

---

| isomer | energy |
|---|---|
| C[C@H]1[C@@H](C)[C@@](C)(F)C(=O)[C@@H]1F | 0 |
| C/C=C(/F)C(=O)C(C)(F)CC | 58 ± 3 |
| C/C(=C\F)[C@@H](C)[C@@](C)(F)C=O | 76 ± 3 |
| C=C[C@@H](C)[C@@](C)(F)/C(O)=C\F | 123 ± 3 |

---

| isomer | energy |
|---|---|
| C1CNSC1 | 0 |
| NCCC=S | 27 ± 2 |
| C=CCSN | 45 ± 1 |
| C=NSCC | 46 ± 1 |

---

| isomer | energy |
|---|---|
| C[C@@]1(C=O)CO[C@H](C(N)=S)C1 | 0 |
| C[C@@]12CO[C@@H](C1)[C@@](N)(S)C2=O | 19 ± 3 |
| C[C@@]1(CO)C=C[C@@](N)(S)C1=O | 40 ± 3 |
| C[C@H]1CO[C@H](C(=[NH2+])C([O-])=S)C1 | 56 ± 3 |
| CC1(C(=O)C(=N)S)CCOC1 | 56 ± 3 |
| C[C@@]12CO[C@@H](C1)[C@@]([NH3+])([S-])C2=O | 77 ± 3 |

---

| isomer | energy |
|---|---|
| NCC(=O)C=O | 0 |
| NCC1=COO1 | 358 ± 2 |
| [O-]/C=C1/C[NH2+]O1 | 463 ± 2 |